Isomers, calculated energies in kcal/mol (gas phase, no zero-point energy; best shapes found; machine-learned potential)

isomer,energy
C=C1ON2C(=CCC2C)S1,0.0
C#CSC1=CCC(C)N1O,27.4 ± 0.7
CC1CC=C([S+]=C=CO)[N-]1,29.3 ± 2.1
C#CS/C(C=C)=[N+](\O)[CH-]C,66.8 ± 0.7

isomer,energy
C=N[C@@]1(CO)C[C@@H](F)C=N1,0.0
OCC1(/C=C\F)N=CCN1,6.1 ± 0.7
C=NC(/C=C\F)(CO)N=C,27.2 ± 0.7